Computed activation energies (gas phase, electronic energies; closed-shell steps only)

reactant: CCC(C#C[CH:2]1CO1)=[S:1]
product: CCC(=C=C=[C:2]1CO1)[SH:1]
bonds: broken C2-H3; formed S1-H3
barrier: 235 ± 3 kJ/mol

reactant: S=[C:3](C#[C:4]C1CO1)[CH2:2][CH3:1]
product: S=[C:3]=C=[CH:4]C1CO1.[CH2:1]=[CH2:2]
bonds: broken C1-H5, C2-C3; formed C4-H5
barrier: 241 ± 3 kJ/mol

reactant: CCC(=S)[C:1]#C[CH:2]1C[O:3]1
product: CCC(=S)[C:1]1=C=[CH:2]C[O:3]1
bonds: broken C2-O3; formed C1-O3
barrier: 258 ± 3 kJ/mol

reactant: CCC(C#C[CH:2]1O[CH2:3]1)=[S:1]
product: CCC1=C=C=[CH:2]O[CH2:3][S:1]1
bonds: broken C2-C3; formed S1-C3
barrier: 326 ± 3 kJ/mol

reactant: CCC(=S)[C:1]#C[CH:2]1[CH2:3][O:4]1
product: CCC(=S)[CH:1]=C=[CH:2][CH:3]=[O:4]
bonds: broken C2-O4, C3-H5; formed C1-H5
barrier: 372 ± 9 kJ/mol

reactant: CC1=CN[CH:1]([OH:2])[C:3]1=C=O
product: C/C(=C/N[CH:1]=[O:2])[CH:3]=C=O
bonds: broken C1-C3, O2-H4; formed C3-H4
barrier: 171 ± 3 kJ/mol

reactant: CC1=C[NH:1][CH:2]([OH:3])C1=C=O
product: CC1=C[N:1]=[CH:2]C1=C=O.[OH2:3]
bonds: broken N1-H4, C2-O3; formed O3-H4
barrier: 183 ± 3 kJ/mol

reactant: CC1=C[NH:1][CH:2]([OH:3])C1=C=O
product: C/C(=C/[NH2:1])C(=C=O)[CH:2]=[O:3]
bonds: broken N1-C2, O3-H4; formed N1-H4
barrier: 197 ± 3 kJ/mol

reactant: C[C:1]1=C[NH:2][CH:3]([OH:4])C1=C=O
product: C[CH:1](C=[NH:2])C(=C=O)[CH:3]=[O:4]
bonds: broken N2-C3, O4-H5; formed C1-H5
barrier: 230 ± 3 kJ/mol

reactant: CC1=C[NH:1]C(O)C1=[C:2]=O
product: CC1=C([CH:2]=O)C(O)[N:1]=C1
bonds: broken N1-H3; formed C2-H3
barrier: 317 ± 3 kJ/mol

reactant: S/N=C1/OCC[CH:2]([OH:1])[O:3]1
product: S/N=C(/OCC[CH:2]=[O:1])[OH:3]
bonds: broken O1-H4, C2-O3; formed O3-H4
barrier: 201 ± 3 kJ/mol

reactant: S/N=C1/OC[CH2:3][CH:2]([OH:1])O1
product: S/N=C(/OC[CH3:3])O[CH:2]=[O:1]
bonds: broken O1-H4, C2-C3; formed C3-H4
barrier: 387 ± 3 kJ/mol